Computed reactions, easiest found (gas phase, no zero-point energy; relative to separate molecules; ±4 kJ/mol)

From C=P.CC(C)(C)C1=CC(=O)OC1=O

| product | barrier (kJ/mol) | reaction energy (kJ/mol) |
|---|---|---|
| C=P[C@H]1C(=O)OC(=O)[C@@H]1C(C)(C)C | 114 | -97 |
| CC(C)(C)C12C=C(OPC1)OC2=O | 166 | 91 |
| CC(C)(C)C1=CC(=O)OPCC1=O | 172 | -87 |
| C=PC1(O)C=C(C(C)(C)C)C(=O)O1 | 187 | -21 |
| C=POC1OC(=O)C=C1C(C)(C)C | 213 | -67 |
| C=PC1C(=O)OC(O)=C1C(C)(C)C | 314 | -6 |

From C=P.NC(=O)C1=CC(=O)OC1=O

| product | barrier (kJ/mol) | reaction energy (kJ/mol) |
|---|---|---|
| CPOC(=N)C1=CC(=O)OC1=O | 87 | -88 |
| NC(=O)C1=CC(=O)CPOC1=O | 195 | -90 |
| CPNC(=O)C1=CC(=O)OC1=O | 196 | -138 |
| N=C(OCP)C1=CC(=O)OC1=O | 204 | 3 |

From C=P.O=C1C=C(C(F)(F)F)C(=O)O1

| product | barrier (kJ/mol) | reaction energy (kJ/mol) |
|---|---|---|
| O=C1OC2=C(C(F)(F)F)C1PCO2 | 156 | 127 |
| O=C1OC2=CC1(C(F)(F)F)PCO2 | 162 | 125 |
| O=C1C=C(C(F)(F)F)C(=O)OPC1 | 173 | -107 |
| CPOC1=C=C(C(F)(F)F)C(=O)O1 | 198 | 110 |